Calculated relative energies of isomers, kJ/mol (gas phase, no zero-point energy; best shapes found; machine-learned potential, ±3 kJ/mol)

N=C1C/C(=C/F)C(F)C1  0
C=C1CC(CC(F)F)=N1  63
C=C=CC(=N)CC(F)F  70
C#CCC(=N)CC(F)F  87
C#CC/C(N)=C\C(F)F  100